Easiest reactions found, calculated (gas phase, electronic energies; reactants and products apart; from a machine-learned potential)

FC1=C(Cl)C2(CC2)C1

| product | barrier (kcal/mol) | reaction energy (kcal/mol) |
|---|---|---|
| C=C(F)C(Cl)=C1CC1 | 41.9 ± 0.6 | -0.9 ± 0.6 |
| CCC1=CC(F)=C1Cl | 70.1 ± 0.6 | 26.0 ± 0.6 |
| FCC1=C(Cl)C12CC2 | 112.4 ± 0.6 | 35.7 ± 0.6 |

* * *

CC[C@@]1(C)C[C@@]1(N)S

| product | barrier (kcal/mol) | reaction energy (kcal/mol) |
|---|---|---|
| CC[C@@]1(C)C[C@@]1([NH3+])[S-] | 32.8 ± 0.6 | 23.5 ± 0.6 |
| CCC(C)CC(N)=S | 51.6 ± 0.6 | -26.1 ± 0.6 |
| CCC1(C)CC1=N.S | 52.6 ± 0.6 | 27.1 ± 0.6 |
| CCC(C)(C)C(N)=S | 53.6 ± 0.6 | -26.5 ± 0.6 |

* * *

C=C1OC1(C)C=O

| product | barrier (kcal/mol) | reaction energy (kcal/mol) |
|---|---|---|
| CC1(C=O)CC1=O | 25.2 ± 2.0 | -7.1 ± 0.3 |
| C=C(O)C(=C)C=O | 54.2 ± 0.3 | -21.8 ± 0.3 |
| C=C(O)C(C)=C=O | 66.3 ± 2.0 | -22.0 ± 0.3 |

* * *

CC(=O)O/C([O-])=C/CS

| product | barrier (kcal/mol) | reaction energy (kcal/mol) |
|---|---|---|
| CC(=O)OC(=O)CC[S-] | 23.8 ± 0.6 | -5.4 ± 0.6 |

* * *

N=NC1CO1.NC1C=C1CCl

| product | barrier (kcal/mol) | reaction energy (kcal/mol) |
|---|---|---|
| N[C@@H]1/C(=C\Cl)[C@H]1NN[C@@H]1CO1 | 28.3 ± 0.8 | -24.1 ± 0.8 |
| N[C@@H]1[C@@H](CCl)[C@@H]1N/N=C1/CO1 | 33.5 ± 0.8 | -41.8 ± 0.8 |

* * *

C/C=C(/CSS)C(O)CN

| product | barrier (kcal/mol) | reaction energy (kcal/mol) |
|---|---|---|
| CCC1(C(O)CN)CS1=S | 25.7 ± 0.7 | 8.5 ± 0.7 |
| C/C=C(\C=C\N)CSS.O | 76.2 ± 0.7 | 5.3 ± 0.7 |
| C/C=C/CSS.NCC=O | 85.4 ± 0.7 | 15.0 ± 0.7 |

* * *

CSCC(=O)C(C)C[SiH3]

| product | barrier (kcal/mol) | reaction energy (kcal/mol) |
|---|---|---|
| CSC[C@@H]1O[SiH2]C[C@H]1C | 45.7 ± 0.6 | -31.4 ± 0.6 |
| C=C(O)C(C)C[SiH3].C=S | 51.2 ± 0.6 | 37.6 ± 0.6 |
| CSC[C@@]1(O[SiH3])C[C@H]1C | 58.8 ± 0.7 | 0.9 ± 0.6 |
| CS/C=C(\O)C(C)C[SiH3] | 70.0 ± 0.6 | 7.0 ± 0.6 |
| CSC/C(O)=C(\C)C[SiH3] | 74.3 ± 0.6 | 10.4 ± 0.6 |
| CSC[SiH2]CC(C)C=O | 81.1 ± 0.7 | -0.5 ± 0.6 |

* * *

[C]1C=NO1

| product | barrier (kcal/mol) | reaction energy (kcal/mol) |
|---|---|---|
| C#N.[C-]#[O+] | 1.6 ± 2.0 | -122.0 ± 2.0 |